Calculated barriers for different R in [R]C=C=O with hydrogen sulfide (addition) (gas phase, electronic energies; relative to separate molecules; lowest routes found; machine-learned potential)

R = cyclobutyl: O=C=CC1CCC1.S → O=CC(S)C1CCC1

| R | barrier (eV) | reaction energy (eV) |
|---|---|---|
| phenyl | 1.83 ± 0.09 | -0.72 ± 0.03 |
| cyclobutyl | 2.04 ± 0.09 | -0.89 ± 0.02 |
| ethyl | 2.05 ± 0.09 | -0.90 ± 0.02 |
| dimethylphosphino | 2.13 ± 0.09 | -0.60 ± 0.02 |
| aminomethyl | 2.21 ± 0.09 | -0.95 ± 0.02 |